Isomers by computed energy, eV (gas phase, no zero-point energy; best shapes found; from a machine-learned potential)

O=C1O[C@@H]2CC[C@H]1C2  0.00
O=C(O)C1C=CCC1  0.11 ± 0.01
OC(O)=C1C=CCC1  1.07 ± 0.01

---

N=C1CC[C@@H](S)C[C@H]1N  0.00
NC1=CC[C@@H](S)C[C@H]1N  0.09 ± 0.03
N[C@H]1[C@H](N)C[C@H]2C[C@@H]1S2  0.48 ± 0.03
CC(S)C/C=C(/N)C=N  0.65 ± 0.03
N[C@]12CC[C@@H](S)C[C@H]1N2  0.66 ± 0.03
CC(N)/C(N)=C\CC=S  0.99 ± 0.03
C/C=C(/N)C(N)CC=S  1.00 ± 0.03
C=C[C@@H](N)[C@H](N)CC=S  1.25 ± 0.03

---

CC/N=C/C(C)=N  0.00
CC(=N)CN1CC1  0.90 ± 0.02
C/C(N)=C\N1CC1  1.09 ± 0.02

---

FC(F)(F)c1ccc([C@@]23CCC[C@@H]2S3)cc1  0.00
FC(F)(F)c1ccc(C2=CCCC2S)cc1  0.15 ± 0.05
CC/C=C(\C=S)c1ccc(C(F)(F)F)cc1  0.84 ± 0.05